Calculated relative energies of isomers, kcal/mol (electronic energies, gas phase; best shapes found; machine-learned potential)

COP1C(C)=C[C@@H](O)[C@]1(C)O < CO/P=C(\C)CC(O)C(C)=O < COP(C(C)=O)C(C)/C=C\O
0.0, 4.8 ± 0.8, 6.3 ± 0.8

CC1(O)SCCC1=O < COC1=C(O)SCC1 < C/C=C(/OC)C(O)=S < COC1(C(O)=S)CC1 < COC(=C=O)CCS
0.0, 25.9 ± 0.6, 26.5 ± 0.6, 33.1 ± 0.6, 45.0 ± 0.6

CC1=CC(=O)C(F)S1 < C/C=C1/SC(F)C1=O < CC#CC(=O)C(F)S < CC#C/C(O)=C(\F)S < CC#C[C@@]1(O)S[C@@H]1F < C=C=C=C(O)C(F)S
0.0, 18.3 ± 0.6, 37.2 ± 0.6, 44.8 ± 0.6, 46.6 ± 0.6, 55.0 ± 0.6

C[N+](C)=CO < C=[N+](C)CO < C=NC[OH+]C < CN1C[OH+]C1
0.0, 14.9 ± 0.3, 50.2 ± 0.3, 62.1 ± 0.4

CP(C)CCOC(N)=O < CP1CCOC(C)(N)O1 < CP(C)CCOC(=N)O
0.0, 7.2 ± 0.6, 20.1 ± 0.6

C=C(C#N)CCC(=O)CO < N=C1C/C(=C\O)OC12CC2 < C=C(CO)OC1(C#N)CC1 < O=C(CO)CN=C=C1CC1
0.0, 29.0 ± 0.7, 32.1 ± 0.7, 50.6 ± 0.7